Calculated reactions, lowest barriers found (gas phase, no zero-point energy; reactants and products apart; closed-shell steps only; from a machine-learned potential)

C=C1[C@H](OC)OCC[C@@H]1C
* CO/C=C(\C)C(C)CC=O, ΔE 5 ± 1 kcal/mol, activation energy 59 ± 1 kcal/mol
* C=C[C@H](C)C(=C)[C@@H](O)OC, ΔE 13 ± 1 kcal/mol, activation energy 82 ± 1 kcal/mol
* C=C(C(=O)OC)C(C)CC, ΔE -19 ± 1 kcal/mol, activation energy 93 ± 2 kcal/mol
* CC[C@]1(C=O)OCC[C@@H]1C, ΔE -13 ± 1 kcal/mol, activation energy 93 ± 1 kcal/mol

* * *

CNS[C@](C)(N)[C@H](C)N
* CC(=N)C(C)N.CNS, ΔE 21 ± 1 kcal/mol, activation energy 54 ± 1 kcal/mol
* C=CC(C)(N)SNC.N, ΔE 18 ± 1 kcal/mol, activation energy 74 ± 1 kcal/mol  (loss of ammonia)
* C=C(SNC)C(C)N.N, ΔE 19 ± 1 kcal/mol, activation energy 79 ± 1 kcal/mol  (loss of ammonia)
* C=CN.CNS[C-](C)[NH3+], ΔE 79 ± 1 kcal/mol, activation energy 81 ± 1 kcal/mol

* * *

OCPCCCl.S=C(Cl)ON1OS1
* OCP(CCCl)SC(Cl)ON1OS1, ΔE -30 ± 1 kcal/mol, activation energy 42 ± 1 kcal/mol  (addition)

* * *

CC=C=C=C=O.[SiH3]C1=NN1
* CC=C=CC(=O)N1N=C1[SiH3], ΔE -37 ± 1 kcal/mol, activation energy 21 ± 1 kcal/mol  (addition)
* C=CC(=C=C=O)C1([SiH3])NN1, ΔE -38 ± 1 kcal/mol, activation energy 26 ± 1 kcal/mol  (addition)
* CC(C#CC=O)[SiH2]C1=NN1, ΔE -34 ± 1 kcal/mol, activation energy 27 ± 1 kcal/mol  (addition)
* CCC#CC(=O)[SiH2]C1=NN1, ΔE -31 ± 1 kcal/mol, activation energy 33 ± 1 kcal/mol  (addition)

* * *

CC(=C=S)CN.CC(P)ONN
* C[C@H](ONN)P[C@](C)(C=S)CN, ΔE -29 ± 1 kcal/mol, activation energy 25 ± 2 kcal/mol  (addition)
* C/C(=C\SPC(C)ONN)CN, ΔE -38 ± 1 kcal/mol, activation energy 31 ± 1 kcal/mol  (addition)

* * *

C=C=C(C(=C)C)C(C)(Cl)NF
* C=C=C(C(=C)C)/C(C)=N/F.Cl, ΔE 1 ± 1 kcal/mol, activation energy 29 ± 1 kcal/mol  (loss of hydrogen chloride)
* C=C=C1[C@](C)(Cl)NC[C@]1(C)F, ΔE -64 ± 1 kcal/mol, activation energy 63 ± 2 kcal/mol
* C=C=C1C(=C)CNC1(C)Cl.F, ΔE -45 ± 1 kcal/mol, activation energy 66 ± 2 kcal/mol  (loss of hydrogen fluoride)
* C/C(Cl)=N\F.C=C=CC(=C)C, ΔE 11 ± 1 kcal/mol, activation energy 93 ± 1 kcal/mol

* * *

c1cso[nH][nH]1
* N=[NH+]/C=C\S[O-], ΔE -33 ± 1 kcal/mol, activation energy 18 ± 1 kcal/mol  (ring opening)
* N=CC=S.N=O, ΔE 5 ± 2 kcal/mol, activation energy 25 ± 1 kcal/mol  (retro-[4+2] cycloaddition)

* * *

CN1C=CSC1(C)Cl
* CCl.Cc1nccs1, ΔE -4 ± 1 kcal/mol, activation energy 59 ± 1 kcal/mol  (loss of chloromethane)
* CN1[C]CSC1(C)Cl, ΔE 30 ± 1 kcal/mol, activation energy 60 ± 1 kcal/mol  ([1,2] hydrogen shift)
* C=C1SCC(Cl)N1C, ΔE -1 ± 1 kcal/mol, activation energy 73 ± 1 kcal/mol
* C=C(Cl)S/C=C\NC, ΔE 21 ± 1 kcal/mol, activation energy 78 ± 1 kcal/mol

* * *

CC(C#N)C#N.CSC1(C)NP1
* CS[C@]1(C)NP1/N=C/[C@@H](C)C#N, ΔE -20 ± 1 kcal/mol, activation energy 41 ± 1 kcal/mol  (addition)
* CS[C@]1(C)PN1C(=N)[C@H](C)C#N, ΔE -14 ± 1 kcal/mol, activation energy 55 ± 1 kcal/mol  (addition)

* * *

CNSC(C)(C)CF
* C=C(C)CF.CNS, ΔE 28 ± 1 kcal/mol, activation energy 59 ± 1 kcal/mol
* CC(C)=CF.CNS, ΔE 25 ± 1 kcal/mol, activation energy 62 ± 1 kcal/mol
* CNC(C)(CF)SC, ΔE -2 ± 1 kcal/mol, activation energy 94 ± 1 kcal/mol

* * *

C=CO[SiH2]C.CC(C)C1=NNO1
* C[SiH2]O[C@H](C)[C@]1(C(C)C)N=NO1, ΔE -33 ± 1 kcal/mol, activation energy 30 ± 1 kcal/mol  (addition)
* C=CO[SiH2]C.CC(C)C1N=NO1, ΔE -6 ± 1 kcal/mol, activation energy 67 ± 1 kcal/mol  (hydrogen shift, carried by another molecule)

* * *

C=CN(C)CS.CO/C(Br)=C\O
* CO[C@](Br)(C=O)[C@H](C)N(C)CS, ΔE -27 ± 1 kcal/mol, activation energy 16 ± 1 kcal/mol  (addition)